Loss of water, calculated barrier and reaction energy (gas phase, electronic energies; products apart; closed-shell steps only)

(barrier, reaction energy; kcal/mol)
- CCN=C=C=CC(C)O → C=CC=C=C=NCC.O: 70.6 ± 0.6, 11.2 ± 0.6
- CCC1=NCC(O)C1 → CCC1=NCC=C1.O: 63.5 ± 0.6, 8.2 ± 0.6
- CB(C(=O)S)[C@H](C)C[C@@H](C)O → C=CCC(C)B(C)C(=O)S.O: 70.2 ± 0.8, 14.3 ± 0.8
- C[C@]1([C@@H](O)CCl)C[SiH2]1 → CC1(/C=C/Cl)C[SiH2]1.O: 71.3 ± 0.6, 13.5 ± 0.6
- O=CCC(CO)Cc1ccc(F)cc1 → C=C(CC=O)Cc1ccc(F)cc1.O: 71.9 ± 1.0, 10.7 ± 1.0
- C=C(O)CC(C)(C)O → C=C(O)C=C(C)C.O: 71.5 ± 0.3, 16.3 ± 0.3
- CONC(C)(O)O → CONC(C)=O.O: 41.6 ± 0.5, 2.2 ± 0.5
- O/C(F)=C/S → FC#CS.O: 86.3 ± 0.4, 49.5 ± 0.3
- NC(O)(O)PO → NC(=O)PO.O: 30.1 ± 0.4, -6.6 ± 0.4
- CN1OCCC1(O)O → CN1OCCC1=O.O: 37.9 ± 0.6, -2.1 ± 0.6
- O=CCC(CCO)c1ccco1 → C=CC(CC=O)c1ccco1.O: 74.9 ± 0.5, 14.0 ± 0.5
- CON(C)C(=S)CNO → CON(C)C(=S)C=N.O: 54.6 ± 0.6, -23.8 ± 0.6
- O=C([SiH3])C1(O)CCBO1 → O.O=C([SiH3])C1=CCBO1: 75.2 ± 0.6, 18.3 ± 0.6